Calculated barriers (gas phase, electronic energies; relative to separate molecules; closed-shell steps only)

product, barrier (kJ/mol)

CCO[C@](F)(C#N)[C@@H](C)P
CCO[C@]1(F)[C]NP[C@@H]1C	265 ± 3
C=C.C[C@@H](P)[C@@](O)(F)C#N	286 ± 3
CC=P.CCOC(F)=C=N	288 ± 3
C=CP.CCOC(F)=C=N	325 ± 3
CCO[C@]1(F)C(=N)P[C@@H]1C	339 ± 3
C.CCOC(F)(C#N)C=P	386 ± 9
N[C@H](O)[C@@H](CO)CCl
N.O=CC(CO)CCl	164 ± 2
N/C=C(/CO)CCl.O	220 ± 2
N=CC(CO)CCl.O	255 ± 2
C=C(CO)C(N)O.Cl	275 ± 2
C=C(CCl)C(N)O.O	292 ± 2
N.O/C=C(\CO)CCl	317 ± 2
C=O.NC(O)CCCl	409 ± 2
C=C1CC(=N)C1(N)C#N
C#CCC(=N)C(N)=C=N	288 ± 3
C[C@]12CC(=N)[C@@]1(C#N)N2	327 ± 3
C=C(C)C(N)(C#N)C#N	349 ± 3
B1C=N1.CSNC#CN
CSNC(=C=N)C1BN1	47 ± 3
C=NC(=C)C(=C=NCF)CO
C=N/C(C)=C(/[C]/N=C\F)CO	229 ± 3
CC1=NCOCC1=C=NCF	329 ± 3
CBC1=C(O)S1
C/B=C/C(O)=S	69 ± 2
CBC(O)=C=S	109 ± 2
NC1(Cl)CSC1
Cl.N=C1CSC1	109 ± 2
C=C(N)Cl.C=S	281 ± 9
[NH3+]C1(Cl)[CH-]SC1	310 ± 2
CSCC(=N)Cl	407 ± 2
CN(N)C(O)C(=O)C=O
CN=N.O=C/C(O)=C/O	147 ± 3
CNN.O=CC(=O)C=O	169 ± 3
CN(N)C=O.O=C=CO	173 ± 3
C/N=C(\O)C(=O)C=O.N	244 ± 3
C/N=C/O.NC(=O)C=O	250 ± 3
C=NC(O)C(=O)C=O.N	330 ± 3
CN(N)C(=O)/C(O)=C\O	338 ± 3
CCC1NCC=C1C
C=C.CC1=CNCC1	260 ± 2
CCC1=C(C)[CH-]C[NH2+]1	307 ± 2
CC.CC1=CCN=C1	418 ± 2
CCC(C)=C=C(N)O
CC/C(C)=C/C(N)=O	127 ± 2
CCC(C)=C=C=O.N	168 ± 2
C.CCC#CC(N)=O	257 ± 2
C=C.CC#CC(N)O	261 ± 2
CC.CC#CC(N)=O	265 ± 2
CCC(C)=C=C=N.O	271 ± 2
COC(Cl)=C=NO
COC(O)(Cl)C#N	106 ± 9
CO/C(Cl)=C/N=O	193 ± 2
C/C(=N\O)C(=O)Cl	231 ± 2
CN(N)C(N)(O)CC(C)(F)F
CN([NH-])C(=[NH2+])CC(C)(F)F.O	143 ± 3
CN(N)C(=O)CC(C)(F)F.N	161 ± 3
CC(F)(F)CC(N)=O.CNN	165 ± 3
CC(F)(F)CC(=N)O.CNN	231 ± 3
CC(C)(F)F.CN(N)C(N)=O	252 ± 3
C/C(F)=C\C(N)(O)N(C)N.F	271 ± 3